Addition, calculated (gas phase, no zero-point energy; relative to separate molecules; closed-shell steps only; ±0.04 eV)

(reaction energy, barrier; eV)
CCCC(=S)S.O/C=C(/F)S | CCCC(S)(S)C(O)C(F)=S | -0.82 | 0.57
CCC/C=N/C.CO/C=C/CP | CCC[C@H](NC)[C@H](/C=C/P)OC | -0.54 | 1.41
CCCC(=S)S.O/C=C(/F)S | CCCC(S)(S)S/C(F)=C\O | -0.49 | 1.44
CN(O)C(O)Cl.FC1=NOCS1 | CN(O[C@]1(F)NOCS1)[C@@H](O)Cl | -0.28 | 2.03
BCCCNO.CC#CC1=NN1 | BCCCNO/C(=C/C)C1=NN1 | -1.32 | 2.12
C=CC(=O)O.CC1C(=S)N1C | CN1C(=S)C1(C)CC=C(O)O | -0.18 | 3.82